[1,2] hydrogen shift, calculated reaction energy and barrier (gas phase, electronic energies; closed-shell steps only; from a machine-learned potential)

(reaction energy, barrier; kcal/mol)
OC1=N[C]CC1 → OC1=NC=CC1: -56.9 ± 0.4, 18.4 ± 0.5
O=NC#CC/C=C/[SiH3] → [O-][N+]#C/C=C\C=C\[SiH3]: -35.1 ± 0.6, 38.8 ± 0.6
N#CCN1C[SiH2]1 → N#CC[NH+]1C[SiH-]1: 10.9 ± 0.4, 45.3 ± 0.4
C/C(=N\S)OCS → C/C(=[NH+]\[S-])OCS: 12.2 ± 0.5, 50.8 ± 0.5
C=C1C=[C-][NH+]=C1Cl → C=C1C=C=NC1Cl: 12.6 ± 2.1, 55.5 ± 2.1
CCNC1=CNNC(C)C1 → CCNC1=C[N-][NH2+]C(C)C1: 31.4 ± 0.7, 61.1 ± 0.7
CC(O)=C=C=NC#CNS → CC(O)=C=C=N[C]/C=N\S: 6.1 ± 0.7, 64.2 ± 0.7
C=C1C=CNC1 → C=C1C[C]NC1: 32.5 ± 0.4, 64.7 ± 0.4
CSC#CNC[SiH3] → CS[C]/C=N\C[SiH3]: 19.9 ± 0.5, 68.3 ± 0.5
C=C1SC=NC1=S → C=C1S[C]NC1=S: 21.9 ± 0.5, 75.4 ± 0.5
COCC1=NCCC1 → COCC1=[NH+][CH-]CC1: 38.0 ± 0.6, 75.9 ± 0.6
CC1=C(Cl)C(=S)[C@H]2C[C@@H]1O2 → CC1=C(Cl)[C@@H]([S-])C2=[O+][C@H]1C2: 64.8 ± 2.1, 92.7 ± 2.1